Computed reactions, easiest found (electronic energies, gas phase; products apart; from a machine-learned potential, ±2 kJ/mol)

{"reactant": "CC(N)(O)N(N)S", "reactions_kj_mol": [{"product": "CC(N)(O)N([NH3+])[S-]", "barrier": 127, "reaction_energy": 62, "type": "[1,3] hydrogen shift"}, {"product": "CC(=O)N(N)S.N", "barrier": 169, "reaction_energy": 5, "type": "loss of ammonia"}, {"product": "CC(N)=O.NNS", "barrier": 170, "reaction_energy": 8}, {"product": "CC(=N)N(N)S.O", "barrier": 202, "reaction_energy": 47, "type": "loss of water"}]}